Calculated barriers (electronic energies, gas phase; relative to separate molecules; closed-shell steps only; from a machine-learned potential, ±2 kJ/mol)

**CC(F)CN.S=c1cn[nH]o1**
- C[C@@H](F)CN[C@]1(S)C=NNO1: Ea = 136 kJ/mol  (addition)
- CC(F)C[NH2+]C(=S)/C=N\N[O-]: Ea = 153 kJ/mol
- C[C@@H](F)CN[C@H]1NNOC1=S: Ea = 200 kJ/mol  (addition)

**CC1(N)COCCN1**
- CC(=N)COCCN: Ea = 235 kJ/mol
- C=C1COCCN1.N: Ea = 297 kJ/mol  (loss of ammonia)
- CC1(N)[CH-]OCC[NH2+]1: Ea = 316 kJ/mol  (hydrogen shift)
- C=CNC(C)(N)CO: Ea = 348 kJ/mol
- C.NC1=NCCOC1: Ea = 375 kJ/mol  (loss of methane)
- C[C-]([NH3+])COCC=N: Ea = 408 kJ/mol
- C=NC(C)(N)COC: Ea = 477 kJ/mol

**BN1N[C@@]1(Cl)[BH2-]/[O+]=C1/C[C@@]1(O)S**
- BN1NC1(Cl)[BH2-]OC(=C)C(O)=[SH+]: Ea = 17 kJ/mol  (ring opening)
- B/N=C(\[BH2-]/[O+]=C1/CC1(O)S)NCl: Ea = 194 kJ/mol

**N=C=C(Br)N=O.S=C1OCCO1**
- N#C/C(Br)=N\OC1(S)OCCO1: Ea = 21 kJ/mol  (addition)
- N=C1OCCOC(=S)/[N+]([O-])=C\1Br: Ea = 105 kJ/mol
- N=C(/C(Br)=N\O)C1COC(=S)O1: Ea = 137 kJ/mol  (addition)

**C/N=C1\COC1(S)OC**
- C/N=C(\CO)C(=S)OC: Ea = 127 kJ/mol
- C/N=C1\COC1=S.CO: Ea = 160 kJ/mol  (loss of methanol)

**CNC(Cl)/C=C/F**
- C/N=C\C=C\F.Cl: Ea = 78 kJ/mol  (loss of hydrogen chloride)
- CNC=C=CF.Cl: Ea = 146 kJ/mol  (loss of hydrogen chloride)
- FC/C=C\NCCl: Ea = 228 kJ/mol
- C#CC(Cl)NC.F: Ea = 350 kJ/mol  (loss of hydrogen fluoride)